Computed reactions and their energies (gas phase, no zero-point energy; products apart; machine-learned potential, ±0.7 kcal/mol)

reactant: C[O:1][CH2:2][CH2:3][Si:4](Cl)(Br)OC#N
product: C[O:1][Si:4](Cl)(Br)OC#N.[CH2:2]=[CH2:3]
bonds: broken O1–C2, C3–Si4; formed O1–Si4
reaction energy: -4.7 kcal/mol

reactant: COCC[Si:1](Cl)(Br)[O:2]C#[N:3]
product: COCC[Si:1](Cl)(Br)[N:3]=C=[O:2]
bonds: broken Si1–O2; formed Si1–N3
reaction energy: -22.1 kcal/mol

reactant: C[O:1][CH2:2][CH2:3][Si](Cl)(Br)OC#N
product: C[OH:1].N#CO[Si](Cl)(Br)[CH:3]=[CH2:2]
bonds: broken O1–C2, C3–H4; formed O1–H4
reaction energy: +19.6 kcal/mol

reactant: COC[CH2:1][Si:2](Cl)(Br)[O:3]C#[N:4]
product: C(=[O:3])=[NH:4].COC/[CH:1]=[Si:2](/Cl)Br
bonds: broken C1–H5, Si2–O3; formed N4–H5
reaction energy: +60.8 kcal/mol

reactant: CO[CH2:1]C[Si](Cl)(Br)O[C:2]#[N:3]
product: CO[C@@H:1]1C[Si@](Cl)(Br)O[C:2]1=[NH:3]
bonds: broken C1–H4; formed C1–C2, N3–H4
reaction energy: -15.8 kcal/mol